Calculated start, saddle point and product (gas phase, electronic energies; ±0.03 eV)

C/C(=C\B(O)O)C(C)C → C=C(C)C(C)C.O=BO

Start (Å)
C -0.519 0.573 0.941
C 0.369 0.075 0.064
C 1.633 -0.640 0.482
B -0.493 0.509 2.496
O 0.239 -0.364 3.260
O -1.300 1.381 3.165
C 0.187 0.162 -1.437
C -0.977 1.028 -1.889
C 0.051 -1.247 -2.026
H -1.375 1.095 0.529
H 1.463 -1.713 0.598
H 2.406 -0.526 -0.276
H 2.033 -0.245 1.414
H 0.734 -0.997 2.743
H -1.241 1.252 4.114
H 1.110 0.598 -1.838
H -0.998 1.073 -2.979
H -1.929 0.613 -1.557
H -0.897 2.045 -1.508
H 0.910 -1.874 -1.790
H -0.042 -1.198 -3.110
H -0.843 -1.729 -1.629

Saddle point (Å), 2.63 eV above the start
C -0.666 0.175 1.010
C 0.316 -0.050 0.103
C 1.729 -0.299 0.534
B -0.237 0.700 2.601
O -0.032 -0.322 3.374
O -0.205 2.060 2.726
C 0.084 -0.059 -1.385
C -1.161 0.694 -1.830
C 0.029 -1.513 -1.873
H -1.675 0.375 0.674
H 2.189 -1.082 -0.066
H 2.303 0.614 0.362
H 1.797 -0.557 1.588
H -0.489 -0.584 2.011
H -0.005 2.293 3.637
H 0.961 0.411 -1.839
H -1.198 0.732 -2.919
H -2.067 0.193 -1.489
H -1.171 1.715 -1.451
H 0.920 -2.074 -1.598
H -0.064 -1.536 -2.958
H -0.838 -2.016 -1.445

Product (Å), 1.02 eV from the start
C -1.135 -0.687 0.958
C -0.007 -0.650 0.240
C 1.209 -1.416 0.682
B 0.380 1.287 2.742
O 0.774 0.436 3.510
O -0.027 2.251 1.925
C 0.135 0.135 -1.044
C -1.059 1.023 -1.363
C 0.418 -0.803 -2.220
H -2.026 -0.155 0.657
H 1.353 -2.307 0.069
H 2.109 -0.808 0.580
H 1.120 -1.720 1.722
H -1.185 -1.263 1.872
H 0.084 3.139 2.272
H 1.012 0.779 -0.918
H -0.860 1.603 -2.264
H -1.951 0.424 -1.546
H -1.273 1.715 -0.550
H 1.310 -1.405 -2.057
H 0.562 -0.231 -3.135
H -0.426 -1.478 -2.370

Bond lengths, start to saddle to product (Å; atoms in order): C1–B4 1.56, 1.73, 3.06; O5–H14 0.96, 1.46, 3.07; C1–H14 2.70, 1.27, 1.08